Substituent effects on [R]C=N with vinyl alcohol (addition), computed (electronic energies, gas phase; relative to separate molecules; lowest routes found; machine-learned potential, ±0.6 kcal/mol)

R = dimethylamino: C=CO.CN(C)C=N → CN(C)C(N)CC=O

| R | barrier relative to R = H (kcal/mol) | reaction energy (kcal/mol) |
|---|---|---|
| dimethylamino | -2.8 | -16.3 |
| cyclobutyl | -0.7 | -26.8 |
| methoxycarbonyl | -0.5 | -30.8 |
| dimethylphosphino | -0.4 | -27.5 |
| H | 0.0 | -31.6 |
| 2-thienyl | 0.3 | -25.1 |
| chloromethyl | 1.1 | -30.5 |
| acetyl | 3.2 | -29.3 |
| 4-chlorophenyl | 3.4 | -24.5 |
| trifluoromethyl | 4.1 | -31.6 |
| fluoromethyl | 4.2 | -30.4 |
| methoxy | 5.7 | -19.0 |
| bromo | 7.0 | -31.3 |
| hydroxy | 8.3 | -21.6 |
| fluoro | 8.8 | -27.8 |
(R = H: 13.5 kcal/mol)